Isomers by computed energy, kcal/mol (gas phase, electronic energies; best shapes found; from a machine-learned potential, ±0.6 kcal/mol)

CC[C@]1(C)OC[C@](F)(Cl)O1 < C[C@H]1OC[C@@](F)(Cl)O[C@@H]1C < C/C=C(\C)OC(O)(F)CCl < C/C=C(\C)OC(F)(Cl)CO
0.0, 3.2, 9.2, 19.6

[O-]/C(=C\CCO)CF < C=CC([O-])(CF)OC < C=CC(O)([CH-]F)OC < CO[C@]1([CH-]F)O[C@H]1C
0.0, 25.5, 60.0, 73.7

O=C1CC(Cl)(Cl)ON1 < OC1=NOC(Cl)(Cl)C1 < C=C(Cl)ONC(=O)Cl < CC(Cl)(Cl)ON=C=O < OC1=CC(Cl)(Cl)ON1 < NOC(Cl)(Cl)C=C=O
0.0, 3.2, 14.3, 15.8, 18.4, 27.8

C=N/C=C(/F)CN < C[N+]1=CC(F)C[N-]1 < CN1C=C(F)CN1 < C=[N+]1[CH-]C(F)CN1
0.0, 16.8, 18.1, 34.3

CCCC(=O)SC < CCC1(OC)CS1 < C=CC(OC)SC < COC1(SC)CC1
0.0, 27.2, 36.5, 39.5

CSC1=CC(C)=NC(=O)C1C < CSC1=C=C(C)NC(=O)C1C < CSC1=C=C(C)NC(O)=C1C < C=CC(=O)NC(C)C#CSC < CSC1=C=C(C)N=C(O)C1C < C/C=C(/[O-])NC(C)=C=C=[S+]C
0.0, 33.4, 38.1, 38.2, 46.7, 73.3